Calculated reactions, lowest barriers found (electronic energies, gas phase; reactants and products apart; closed-shell steps only)

N#CC(=O)C(=C=S)C#N

| product | reaction energy (kcal/mol) | barrier (kcal/mol) |
|---|---|---|
| N#CC(=S)C(=C=O)C#N | -3.4 ± 0.6 | 35.5 ± 0.7 |

CO/C(=C\C#N)CC(C)F

| product | reaction energy (kcal/mol) | barrier (kcal/mol) |
|---|---|---|
| CN=C=CC(=O)CC(C)F | 7.0 ± 0.7 | 71.7 ± 0.7 |
| C=O.CC(F)C/C=C/C#N | 15.4 ± 0.7 | 79.7 ± 2.1 |

O[C@H](S)[C@@H]1CCCO1

| product | reaction energy (kcal/mol) | barrier (kcal/mol) |
|---|---|---|
| O.S=CC1CCCO1 | 14.9 ± 0.6 | 41.2 ± 0.6 |
| O/C=C1\CCCO1.S | 21.6 ± 0.6 | 68.3 ± 0.6 |
| C=CC[C@H](O)[C@H](O)S | 10.0 ± 0.6 | 84.9 ± 0.6 |

BO.O=S(=O)(Cl)CF

| product | reaction energy (kcal/mol) | barrier (kcal/mol) |
|---|---|---|
| O=[SH](Cl)(CF)OBO | -3.3 ± 0.6 | 27.5 ± 0.7 |
| O=[SH](=O)CF.OBCl | -27.0 ± 0.6 | 39.0 ± 0.6 |
| O=S(=O)(Cl)C(F)BO.[H][H] | 2.2 ± 0.6 | 44.7 ± 0.6 |
| BOS(=O)(=O)CF.Cl | -2.6 ± 0.6 | 46.8 ± 0.6 |
| BOS(=O)(O)(Cl)CF | 39.8 ± 0.6 | 48.3 ± 0.6 |
| CF.O=S(Cl)OBO | -47.1 ± 0.6 | 49.4 ± 0.6 |

O=S1(=O)CCC=C1C(F)F

| product | reaction energy (kcal/mol) | barrier (kcal/mol) |
|---|---|---|
| O=S1(O)=C(C(F)F)C=CC1 | 39.5 ± 0.7 | 60.7 ± 0.7 |
| O=S1(O)=CCC=C1C(F)F | 43.7 ± 0.7 | 65.4 ± 0.7 |
| F.O=S1(=O)CC=C/C1=C\F | 17.1 ± 0.7 | 79.1 ± 0.7 |
| C/C=C\C(C(F)F)=S(=O)=O | 29.9 ± 0.7 | 93.3 ± 0.7 |
| O=S1(=O)[C@H]2CC[C@]21C(F)F | 36.2 ± 0.7 | 99.7 ± 2.1 |

COCCN(C)C(=O)CS(C)=O

| product | reaction energy (kcal/mol) | barrier (kcal/mol) |
|---|---|---|
| COCCN(C)/C([O-])=C/[S+](C)O | 14.9 ± 0.8 | 49.1 ± 0.8 |
| COCCN(C)/C([O-])=C\[S+](C)O | 24.9 ± 0.8 | 50.5 ± 0.8 |
| [CH2-][S+](O)CC(=O)N(C)CCOC | 28.9 ± 0.8 | 58.6 ± 0.8 |
| C=CN(C)C(=O)CS(C)=O.CO | 11.6 ± 0.8 | 70.1 ± 0.8 |
| COCC/N=C(\[O-])C[S+](C)OC | 47.1 ± 0.9 | 88.4 ± 0.8 |
| C=COC.CNC(=O)CS(C)=O | 9.4 ± 0.8 | 92.6 ± 0.8 |
| C/N=C(/[O-])C[S+](C)OCCOC | 56.9 ± 0.9 | 93.3 ± 0.9 |